Loss of methylamine, calculated barrier (gas phase, electronic energies; closed-shell steps only)

(barrier; kcal/mol)
- CC1(CN)CCCOC1 → C=C1CCCOC1.CN: 85.6 ± 2.1
- CCC(N)(NC)NCN → CCC(=N)NCN.CN: 56.0 ± 0.6
- COC(CN)OCN → CN.COC(=O)CN: 62.8 ± 0.6
- N#C[C@](N)(Br)[C@H](O)CN → CN.N#CC(N)(Br)C=O: 97.4 ± 0.6
- CC1(CN)CCCOC1 → CC1=CCCOC1.CN: 89.2 ± 2.1
- CNC(O)CN(N)SN → CN.NSN(N)CC=O: 42.4 ± 0.6
- CCC(O)(/N=C/N)NC → CCC(=O)/N=C/N.CN: 33.6 ± 0.6
- C#CC(O)(C=C)NC → C#CC(=O)C=C.CN: 37.1 ± 0.6
- CNC(O)(CBr)N(C)O → CN.CN(O)C(=O)CBr: 37.0 ± 0.6
- C#CC(O)(C=C)CN → C#CC(=O)C=C.CN: 96.3 ± 0.6
- CNC(O)OC=O → CN.O=COC=O: 39.0 ± 0.5
- NCP(=O)(O)O → CN.O=P(=O)O: 69.2 ± 0.4